Reactions found by calculation (gas phase, no zero-point energy; products apart; closed-shell steps only; ±0.03 eV)

reactant: COC([C:3](C)(O)[N:2]=[CH2:1])=[NH:4]
product: CO/C(=[C:3](\C)O)[NH2:4].[CH:1]#[N:2]
bonds: broken C1-H5, N2-C3; formed N4-H5
reaction energy: +0.89 eV
barrier: 2.56 eV

reactant: C=N[C:1](C)([OH:2])[C:3](=N)[O:4]C
product: C=N[C:1](C)=[O:2].C[OH:4].[NH+]#[C-:3]
bonds: broken C1-C3, O2-H5, C3-O4; formed O4-H5
reaction energy: +1.80 eV
barrier: 2.70 eV

reactant: C=NC(C)(O)[C:1](=[NH:2])[O:3]C
product: C=NC(C)(O)[C:1]#[N:2].C[OH:3]
bonds: broken C1-O3, N2-H4; formed O3-H4
reaction energy: +0.80 eV
barrier: 2.84 eV

reactant: C=N[C:1](C(=N)OC)([CH3:2])[OH:3]
product: C=N[C:1](C(=N)OC)=[CH2:2].[OH2:3]
bonds: broken C1-O3, C2-H4; formed O3-H4
reaction energy: +0.69 eV
barrier: 3.01 eV

reactant: C=[N:1][C:2](C)(C(=N)OC)[OH:3]
product: C=[NH:1].COC(=N)[C:2](C)=[O:3]
bonds: broken N1-C2, O3-H4; formed N1-H4
reaction energy: +0.57 eV
barrier: 3.70 eV